Computed activation energies (gas phase, electronic energies; relative to separate molecules; closed-shell steps only; from a machine-learned potential)

Start: COC(=C=N)/N=C(/C)O
→ CO/C(C=N)=N/C(C)=O: Ea = 17.9 ± 0.6 kcal/mol
→ CO/C(C#N)=N/C(C)O: Ea = 33.4 ± 0.7 kcal/mol
→ CC(=O)N=C=C=N.CO: Ea = 34.7 ± 0.7 kcal/mol
→ COC1=NC(C)(O)C1=N: Ea = 40.3 ± 0.6 kcal/mol
Start: C=C(Cl)OC1CC1
→ C=CCCC(=O)Cl: Ea = 53.2 ± 0.6 kcal/mol
→ C1=CC1.CC(=O)Cl: Ea = 53.8 ± 0.5 kcal/mol
→ C#COC1CC1.Cl: Ea = 62.5 ± 0.5 kcal/mol
→ C=C(Cl)O/C=C/C: Ea = 71.2 ± 2.1 kcal/mol
→ C=CCOC(=C)Cl: Ea = 72.3 ± 2.1 kcal/mol
→ Cl[C@@]12CCC[C@@H]1O2: Ea = 74.1 ± 2.1 kcal/mol
→ C#CCl.CCC=O: Ea = 79.6 ± 0.5 kcal/mol
→ C1=CC1.C=C(O)Cl: Ea = 82.8 ± 0.5 kcal/mol
→ C[C@@]1(Cl)O[C@H]2C[C@H]21: Ea = 99.2 ± 0.5 kcal/mol
Start: C/C=C1/CCSCC1=N
→ C=CC1=C(N)CSCC1: Ea = 31.0 ± 0.7 kcal/mol
→ C=C(N)/C(=C\C)CC=S: Ea = 57.5 ± 0.6 kcal/mol
→ C=CC(=C=N)CCSC: Ea = 91.8 ± 0.6 kcal/mol
→ C/C=C(\C#N)CCSC: Ea = 98.4 ± 0.6 kcal/mol
Start: CN1CC(O)=C1Cl
→ C=C(O)/C(Cl)=N/C: Ea = 29.1 ± 0.5 kcal/mol
→ CN([C]Cl)CC=O: Ea = 60.1 ± 0.5 kcal/mol
Start: CN(S)C1CC(=N)C1=S
→ CN([S-])C1CC(=N)C1=[SH+]: Ea = 28.0 ± 2.1 kcal/mol
→ C[N+](=S)[C@@H]1CC(=N)[C@H]1[S-]: Ea = 33.3 ± 2.1 kcal/mol
→ CN([S-])C1CC(=[NH2+])C1=S: Ea = 38.8 ± 0.6 kcal/mol
→ CC(C(=S)C#N)N(C)S: Ea = 86.4 ± 0.6 kcal/mol
Start: CC1(C)C(=O)CCC1F
→ CC1(C)C=CCC1=O.F: Ea = 60.5 ± 0.6 kcal/mol
→ C=C(C)C(F)CCC=O: Ea = 81.9 ± 0.7 kcal/mol
→ CC1(C)CC(F)CC1=O: Ea = 85.2 ± 0.6 kcal/mol
→ CC(C)C(F)CC=C=O: Ea = 85.3 ± 0.6 kcal/mol
→ CC(C)=C(F)CCC=O: Ea = 86.7 ± 0.7 kcal/mol
→ CC1(C)CCC1F.[C-]#[O+]: Ea = 95.8 ± 2.1 kcal/mol
Start: C1=NOC12CP2.CNC1C=C1N
→ CNC1=C(N)[C@@H]1N1C[C@@]2(CP2)O1: Ea = 36.6 ± 0.9 kcal/mol
→ CN[C@@H]1C=C1N[C@@H]1NO[C@]12CP2: Ea = 51.3 ± 0.8 kcal/mol
Start: CC1(C)CCC12CCOC2
→ CC1(C)CCC1(C)CC=O: Ea = 87.4 ± 2.0 kcal/mol